Loss of methane, calculated (gas phase, electronic energies; products apart, ions in contact; closed-shell steps only; machine-learned potential)

reaction energy in kcal/mol
C=C(C)[C@@](C)(OC)[C@H](C)N → C.C=C(C)C(C)(C=N)OC: 16.8 ± 0.7
C=CCC(C)(C)N(C)C → C.C=C/C=C(\C)N(C)C: 9.9 ± 0.6
C=C(CC(C)N)OCCNC → C.C=C(/C=C/N)OCCNC: 15.8 ± 0.8
C=C(CC(C)N)OCCNC → C.C=C(CC=N)OCCNC: 19.4 ± 0.8
CSCN(C#[NH+])C(C)(C)C → C.CS/C=[N+](/C#[NH+])[C-](C)C: 65.7 ± 2.1
CC(C)[Si@@](C)(O)[C@H](C)O → C.CC(C)[Si](C)(O)C=O: 15.1 ± 0.6
CP[C@@H](C)C[C@H](C)N → C.CPC(C)CC=N: 16.5 ± 0.6
C=C(C)[C@@](C)(OC)[C@@H](C)O → C.C=C(C)C(C)(C=O)OC: 13.8 ± 0.4
CC(=S)[C@@H]1CCO[C@]1(C)CO → C.C[C@@]12COC(=S)[C@@H]1CCO2: -2.6 ± 0.8
CC/C(O)=C(\O)SC → C.CCC(=O)C(O)=S: -4.4 ± 0.6
CCO/C(=N\C)OC(C)S → C.CCO/C(=N\C)OC=S: 19.1 ± 0.7
C=C(C)C/N=C/C(=C)CC → C.C#CC/N=C/C(=C)CC: 40.5 ± 0.7